Lowest calculated barriers found (electronic energies, gas phase; products apart; machine-learned potential)

reaction, barrier, reaction energy (kJ/mol)
COC#CSC(=O)N1CO1 >> C=O.COC#CSN=C=O  105 ± 3  -116 ± 3
COC#CSC(=O)N1CO1 >> COC#CSOCN=C=O  160 ± 9  -188 ± 3
C#C[C@H](F)[C@](C)(N)O >> C#CC(F)C(C)=O.N  182 ± 2  51 ± 2
C#C[C@H](F)[C@](C)(N)O >> C#CC(F)C(C)=N.O  242 ± 2  61 ± 2
C#C[C@H](F)[C@](C)(N)O >> C[C@]1(O)NC=C[C@@H]1F  360 ± 9  -121 ± 2